Calculated reaction energies (gas phase, electronic energies; products apart; closed-shell steps only; from a machine-learned potential)

Start: CC(C)=NOCC(C)C(C)C
* C.C=CC(C)CON=C(C)C, ΔE 21.4 ± 0.8 kcal/mol

Start: C/C=C/[SiH](CO)SCCN
* C[C@@H]1C[Si@@H](CO)SCCN1, ΔE -11.2 ± 0.7 kcal/mol
* C/C=C/C[SiH](O)SCCN, ΔE -41.7 ± 0.7 kcal/mol
* C[C@@H]1C[Si@H](SCCN)CO1, ΔE -10.7 ± 0.7 kcal/mol
* C=[Si](/C=C/C)SCCN.O, ΔE 23.3 ± 0.7 kcal/mol
* C=C/C=[SiH]/SCCN.CO, ΔE 49.5 ± 0.7 kcal/mol

Start: C/C(O)=C(/C)C(C)O
* CC(=O)[C@@H](C)[C@@H](C)O, ΔE -13.6 ± 0.3 kcal/mol
* C/C=C(/C)C(C)(O)O, ΔE -4.3 ± 0.3 kcal/mol
* C=C/C(C)=C(\C)O.O, ΔE 9.7 ± 0.3 kcal/mol
* C[C@@H]1O[C@@]1(C)[C@@H](C)O, ΔE 8.8 ± 0.3 kcal/mol
* C=C=C(C)C(C)O.O, ΔE 27.7 ± 0.3 kcal/mol